Dissociation: 6 computed examples (electronic energies, gas phase; products in contact)

reaction energy in kJ/mol
CS(=O)(=O)C(Br)C[O-] → C=O.CS(=O)([O-])=CBr: 57 ± 2
O=[N+]([O-])C(Br)C[O-] → C=O.[O-][N+]([O-])=CBr: 12 ± 2
C#CC/C=C/C([O-])OC → C#CCC=[CH-].COC=O: 116 ± 2
COC(=O)C(Br)C[O-] → C=O.CO/C([O-])=C\Br: 43 ± 2
O=CC(Br)C[O-] → C=O.[O-]/C=C/Br: 33 ± 2
O=NC1=C(OS)CC(Br)O1 → O=NC1=[O+]C(Br)CC1=O.[SH-]: 40 ± 9